Easiest reactions found, calculated (electronic energies, gas phase; relative to separate molecules; ±3 kJ/mol)

product, reaction energy, barrier (kJ/mol)

Start: CC(=C=O)C1CC1.c1cc[nH]c1
C/C(=C1/O[C@H]2C=C[C@@H]1N2)C1CC1	39	95
C[C@]1(C2CC2)C(=O)[C@H]2C=C[C@@H]1N2	-33	158
CC(=C=O)[C@H]1C[C@H]1[C@H]1C=CCN1	22	319
Start: CC(=C=O)C1CCC1.c1cc[nH]c1
C[C@H](C(=O)[C@@H]1C=CN=C1)C1CCC1	-45	166
Start: NCCC=C=O.c1cc[nH]c1
NCCCC(=O)C1C=CN=C1	-41	174
NCC/C=C(\O)C1C=CN=C1	-3	187
Start: C=CCC=C=O.c1cc[nH]c1
C=CC/C=C1\O[C@H]2C=C[C@@H]1N2	36	87
C=CCCC(=O)n1cccc1	-150	197
CC(CC=C=O)n1cccc1	-99	266